Loss of carbon monoxide: 6 computed examples (electronic energies, gas phase; products apart; closed-shell steps only; from a machine-learned potential)

(barrier, reaction energy; kcal/mol)
OC(F)(F)C12C=C1O2 → C#CC(O)(F)F.[C-]#[O+]: 30.0 ± 0.6, -59.0 ± 0.6
C=C(CN=S)C(=C)OC=O → C=C(CN=S)C(C)=O.[C-]#[O+]: 44.4 ± 2.1, -5.7 ± 2.1
O=C1SCC(O)N=C1Cl → OC1CSC(Cl)=N1.[C-]#[O+]: 58.1 ± 0.6, 2.8 ± 0.6
CC1CCC(C=O)=N1 → CC1CC[C]N1.[C-]#[O+]: 65.2 ± 0.6, 37.0 ± 0.6
COC(=O)C1C=CCCC1 → COC1C=CCCC1.[C-]#[O+]: 101.7 ± 2.0, 26.1 ± 0.4
C[C@H]1C=CCC[C@@H]1C(=O)O → C[C@H]1C=CCC[C@@H]1O.[C-]#[O+]: 108.0 ± 0.4, 25.2 ± 0.4